Computed reactions and their energies (gas phase, electronic energies; products apart; closed-shell steps only; ±1.8 kJ/mol)

reactant: CNNCCCl
product: C/C=N/NC.Cl
reaction energy: +21 kJ/mol

reactant: CNNCCCl
product: C=CNNC.Cl
reaction energy: +67 kJ/mol

reactant: CNNCCCl
product: CN[NH2+]C[CH-]Cl
reaction energy: +244 kJ/mol

reactant: CNNCCCl
product: C=N.NCCCl
reaction energy: -16 kJ/mol